Calculated start, saddle point and product (gas phase, electronic energies; ±1.7 kJ/mol)

CCOCCC(=O)C(C)=O → C=CC(=O)C(C)=O.CCO (loss of ethanol)

Reactant (Å):
C -1.30 -2.99 -0.34
C -0.66 -1.64 -0.53
O 0.70 -1.83 -0.85
C 1.37 -0.66 -1.27
C 1.55 0.36 -0.15
C 0.41 1.32 0.00
O -0.38 1.59 -0.88
C 0.28 2.04 1.36
C -0.87 2.99 1.50
O 1.09 1.83 2.23
H -2.36 -2.88 -0.10
H -0.82 -3.52 0.48
H -1.20 -3.59 -1.24
H -1.15 -1.08 -1.34
H -0.76 -1.04 0.38
H 0.84 -0.20 -2.10
H 2.35 -1.00 -1.61
H 1.75 -0.14 0.80
H 2.43 0.97 -0.35
H -1.81 2.45 1.39
H -0.85 3.72 0.69
H -0.82 3.48 2.46

Transition state (Å), 225 kJ/mol above it:
C -1.28 -3.32 -0.71
C -1.02 -1.84 -0.64
O 0.41 -1.63 -0.41
C 1.12 -0.48 -1.18
C 1.41 0.39 -0.03
C 0.42 1.38 0.26
O -0.69 1.45 -0.28
C 0.77 2.39 1.36
C -0.24 3.48 1.60
O 1.81 2.31 1.98
H -2.35 -3.50 -0.87
H -0.98 -3.81 0.21
H -0.73 -3.77 -1.54
H -1.28 -1.33 -1.56
H -1.55 -1.36 0.18
H 0.38 -0.09 -1.88
H 1.96 -0.95 -1.67
H 0.70 -0.89 0.45
H 2.42 0.52 0.33
H -1.25 3.06 1.63
H -0.21 4.18 0.77
H -0.00 4.00 2.53

Product (Å), at +54 kJ/mol:
C -2.08 -3.93 -0.76
C -1.11 -2.76 -0.72
O 0.23 -3.18 -0.51
C 1.40 -0.09 -0.50
C 1.73 1.05 0.11
C 0.72 2.11 0.31
O -0.44 2.02 -0.04
C 1.18 3.39 1.02
C 0.15 4.46 1.19
O 2.33 3.48 1.41
H -3.08 -3.58 -0.98
H -2.10 -4.45 0.20
H -1.78 -4.64 -1.53
H -1.11 -2.24 -1.67
H -1.41 -2.05 0.05
H 0.39 -0.24 -0.85
H 2.11 -0.89 -0.66
H 0.27 -3.66 0.32
H 2.73 1.25 0.48
H -0.69 4.08 1.77
H -0.25 4.74 0.22
H 0.60 5.32 1.68

Bond lengths, start to saddle to product (Å; atoms in order): O3–C4 1.41, 1.56, 3.30; C5–H18 1.09, 1.54, 4.94; O3–H18 2.59, 1.16, 0.96